Easiest reactions found, calculated (gas phase, no zero-point energy; products apart; closed-shell steps only)

From C=CC/C(C)=C\C(C)(C)C
- C=C[C@H]1[C@@H](C)[C@@H]1C(C)(C)C: Ea = 323 ± 2 kJ/mol; reaction energy 15 ± 2 kJ/mol
- C.C=C/C=C(\C)C=C(C)C: Ea = 330 ± 2 kJ/mol; reaction energy 45 ± 2 kJ/mol
From C=C/C(C)=C\CCO
- C/C=C(C)\C=C\CO: Ea = 177 ± 2 kJ/mol; reaction energy -3 ± 1 kJ/mol
- CC1=CCCOCC1: Ea = 264 ± 1 kJ/mol; reaction energy -25 ± 1 kJ/mol
- C=C[C@]1(C)C[C@@H]1CO: Ea = 307 ± 1 kJ/mol; reaction energy 45 ± 1 kJ/mol
- C=C[C@H](C)[C@@H]1CCO1: Ea = 318 ± 1 kJ/mol; reaction energy 57 ± 1 kJ/mol
From C/C(=C\C(=O)O)P(C)C
- C=C(C=C(O)O)P(C)C: Ea = 165 ± 3 kJ/mol; reaction energy 93 ± 3 kJ/mol
- CP(C)C1(C)C=C(O)O1: Ea = 232 ± 3 kJ/mol; reaction energy 163 ± 3 kJ/mol
- C=C(C)P(C)C.O=C=O: Ea = 275 ± 3 kJ/mol; reaction energy -11 ± 3 kJ/mol
- CP1CC1(C)C=C(O)O: Ea = 279 ± 3 kJ/mol; reaction energy 123 ± 3 kJ/mol
- CC(=C=C=O)P(C)C.O: Ea = 343 ± 3 kJ/mol; reaction energy 200 ± 3 kJ/mol